Loss of ammonia, calculated (electronic energies, gas phase; products apart; closed-shell steps only; machine-learned potential, ±3 kJ/mol)

(barrier, reaction energy; kJ/mol)
CCC(N)(CS)C(C)C>>CCC1(C(C)C)CS1.N  251  40
C=C(C=O)CCN>>C=CC(=C)C=O.N  285  58
BCC1(N)CCC=C1S>>BCC1=CCC=C1S.N  298  47
CCCC(N)([SiH3])CC>>CC/C=C(\[SiH3])CC.N  306  45
C/C(CCC(C)N)=C(\F)Cl>>C/C=C/C/C(C)=C(/F)Cl.N  311  62
CC1(C)CSCC(N)C1>>CC1(C)C=CCSC1.N  324  69